Isomers, calculated energies in kJ/mol (electronic energies, gas phase; best shapes found; ±2 kJ/mol)

isomer,energy
C=C(C=C=S)OC,0
CO[C@@]12C[C@@H]1C2=S,93
COC1=C=CSC1,101
C=C(OC)C1=CS1,120
COC1=C(C=S)C1,124
C=C=C=CSOC,142

---

isomer,energy
N#CN=C=CC1=CCCC1,0
N#CN=C=C=C1CCCC1,46
N#CNC#CC1=CCCC1,55

---

isomer,energy
PC1(Cl)CCCNC1,0
C[C@@H]1C[C@@](P)(Cl)CN1,10
C=CCC(P)(Cl)CN,66
C=NCC(P)(Cl)CC,72
C=NCCCC(P)Cl,78

---

isomer,energy
C=CC(C)C(=O)CCC(C)=O,0
C=C[C@@H](C)[C@]1(O)CC=C(C)O1,22
C=CC(C)C(=O)C/C=C(/C)O,35
C=CC(C)/C(O)=C\CC(C)=O,53
C=C=CCC(O)(O)C(C)C=C,136